Easiest reactions found, calculated (gas phase, no zero-point energy; products apart)

From C=CC(Br)=C=C1CO1
* BrC1=CC/C1=C1/CO1, energy change -5.7 ± 0.6 kcal/mol, barrier 36.3 ± 0.6 kcal/mol  (ring closure (ring of 4))
* BrC1=CCOCC#C1, energy change -2.0 ± 0.6 kcal/mol, barrier 43.8 ± 2.1 kcal/mol  ([1,5] shift of a group)
* O=C1CCC2C(Br)=C12, energy change -18.7 ± 0.6 kcal/mol, barrier 51.3 ± 0.6 kcal/mol
* BrC1=CCCOC#C1, energy change +3.1 ± 0.6 kcal/mol, barrier 53.7 ± 0.6 kcal/mol  ([1,5] shift of a group)
* C=C=C(Br)C#CCO, energy change -4.4 ± 0.6 kcal/mol, barrier 59.4 ± 0.7 kcal/mol

From NC(=S)CC(F)F
* N=C(S)CC(F)F, energy change +11.7 ± 0.5 kcal/mol, barrier 39.8 ± 0.5 kcal/mol  ([1,3] hydrogen shift)
* N/C(S)=C/C(F)F, energy change +16.4 ± 0.5 kcal/mol, barrier 58.6 ± 0.5 kcal/mol  ([1,3] hydrogen shift)
* F.NC(=S)/C=C/F, energy change +20.2 ± 0.5 kcal/mol, barrier 65.5 ± 0.5 kcal/mol  (loss of hydrogen fluoride)
* F.NC(=S)/C=C\F, energy change +19.7 ± 0.5 kcal/mol, barrier 67.3 ± 0.5 kcal/mol  (loss of hydrogen fluoride)
* C=CF.F.N=C=S, energy change +38.2 ± 0.5 kcal/mol, barrier 70.1 ± 0.5 kcal/mol
* C=CF.NC(F)=S, energy change +30.3 ± 0.5 kcal/mol, barrier 82.6 ± 0.5 kcal/mol
* C=C(N)SC(F)F, energy change +23.1 ± 0.5 kcal/mol, barrier 91.2 ± 0.5 kcal/mol  ([1,3] shift of a group)
* NC(=S)C(F)CF, energy change +7.8 ± 0.5 kcal/mol, barrier 102.3 ± 0.5 kcal/mol